[1,3] shift of a group, calculated reaction energy and barrier (electronic energies, gas phase; closed-shell steps only)

reaction energy, barrier in kJ/mol
CO/C=C(/C)COCF | CC(C)(C=O)COCF | -82 ± 3 | 321 ± 3
CN=C=C(C)[C@@]1(O)C[C@@H](C)O1 | C/N=C1\OC(C)CC(O)=C1C | -158 ± 3 | 154 ± 3
N#CC1(Cl)C=C(O)NC1 | N#CC1=CC(O)(Cl)NC1 | -15 ± 3 | 69 ± 3
CO/C(C)=C1\CCC1=N | CC(=O)C1(C)CCC1=N | -91 ± 3 | 258 ± 9
C=NCC(C)=C(F)F | C=NC(F)(F)C(=C)C | -45 ± 2 | 264 ± 9
CC(C)(C)C(F)(Cl)N=S | CC(C)(C)/C(F)=N\SCl | -72 ± 9 | 158 ± 9
C/C(S)=N\C(C)(C)C=O | CC(C)=NC(C)(S)C=O | 12 ± 3 | 300 ± 3
CC(C)(C)[S+]=C=S | CC(=S)[S+]=C(C)C | 29 ± 2 | 289 ± 2
BrC1C=CCC=C1 | BrC1C=CC=CC1 | -2 ± 2 | 149 ± 9
CCO/C=N/O | CCN(O)C=O | -49 ± 2 | 244 ± 2
CC(C)=C=CCCl | C=CC(Cl)=C(C)C | -58 ± 2 | 202 ± 2
C=C1CSC1(C)Cl | CC1=C(CCl)CS1 | -10 ± 2 | 155 ± 2
ClC1C=CCC=C1 | ClC1C=CC=CC1 | -3 ± 2 | 172 ± 2
CCO/C(Br)=C(\C)CC | CCC(C)(CC)C(=O)Br | -111 ± 3 | 289 ± 3
[C-]#[N+]C(Cl)=C=C=O | O=C=C=[C-][N+]#CCl | 101 ± 2 | 197 ± 2